Calculated barriers (gas phase, no zero-point energy; machine-learned potential, ±3 kJ/mol)

Reactions of O=C1CC(C(F)(F)F)C(=O)N1

| product | barrier (kJ/mol) | kind |
|---|---|---|
| O=C1N=C(O)CC1C(F)(F)F | 227 | [1,3] hydrogen shift |
| O=C1CC(C(F)(F)F)C(O)=N1 | 231 | [1,3] hydrogen shift |
| F.O=C1CC(=C(F)F)C(=O)N1 | 304 | loss of hydrogen fluoride |
| O=C1CC(C(F)(F)F)=C(O)N1 | 321 | [1,3] hydrogen shift |
| O=C1NC(O)=CC1C(F)(F)F | 329 | [1,3] hydrogen shift |
| NC(=O)C(C=C=O)C(F)(F)F | 352 |  |
| NC(=O)CC(=C=O)C(F)(F)F | 365 |  |
| N=C1CC(C(F)(F)F)C(=O)O1 | 378 | [1,3] shift of a group |
| N=C(O)CC(=C=O)C(F)(F)F | 408 |  |
| CC(C(=O)N=C=O)C(F)(F)F | 462 |  |
| O=C=NC(=O)CCC(F)(F)F | 465 |  |